Isomers, calculated energies in kcal/mol (gas phase, no zero-point energy; best shapes found; ±0.7 kcal/mol)

| isomer | energy |
|---|---|
| C[Si](C)(C)C1=CSCCC1 | 0.0 |
| C[Si](C)(C)C1CC=CSC1 | 3.9 |
| C[Si](C)(C)CC1C=CCS1 | 5.2 |
| C=CCC(C=S)[Si](C)(C)C | 21.3 |
| C=CCS/C=C/[Si](C)(C)C | 24.2 |

---

| isomer | energy |
|---|---|
| NC(=O)/C=C\CC(S)C=S | 0.0 |
| NC(=O)/C=C/CC(S)C=S | 0.4 |
| C=CC(SCC=S)C(N)=O | 3.6 |
| C=CC(S/C=C/S)C(N)=O | 4.0 |
| C=C[C@H]1SC[C@H](S)OC1=N | 11.9 |

---

| isomer | energy |
|---|---|
| S=CCC/C=C/c1ccccc1 | 0.0 |
| S=CCC/C=C\c1ccccc1 | 1.3 |
| C=CSC(C=C)c1ccccc1 | 5.6 |

---

| isomer | energy |
|---|---|
| C=CCC(=O)Oc1ccccc1 | 0.0 |
| C=C[C@H]1C(=O)OC2=CCC=C[C@H]21 | 16.3 |
| O=C1C=CC[C@H]2C=CC=C[C@@H]2O1 | 18.4 |